Lowest calculated barriers found (gas phase, electronic energies; products apart)

reaction, reaction energy, barrier (kJ/mol)
COC[NH+]1CC1c1ccc(OC)cc1 >> COCNCC=C1C=CC(=[O+]C)C=C1  23 ± 4  33 ± 4
COC[NH+]1CC1c1ccc(OC)cc1 >> COc1ccc(C2CN2C[OH+]C)cc1  120 ± 4  169 ± 4
C=C(Cl)C1(N)CCS1 >> C=C(Cl)C(=N)CCS  -10 ± 2  143 ± 9
C=C(Cl)C1(N)CCS1 >> C/C(Cl)=C(/N)CC=S  -12 ± 2  222 ± 9
C=C(Cl)C1(N)CCS1 >> C=C.C=C(Cl)C(N)=S  49 ± 2  224 ± 9
C=C(Cl)C1(N)CCS1 >> C=C(Cl)C(=N)SCC  -7 ± 2  419 ± 2
CNNCC(C)(S)SC >> CNNCC(C)=S.CS  67 ± 3  147 ± 3
CNNCC(C)(S)SC >> CNNC.CSC(C)=S  50 ± 3  298 ± 3
CB1N[C@@H]2[C@@H](C)[C@H]12 >> CB1CC(C)[C]N1  25 ± 2  215 ± 2
CB1N[C@@H]2[C@@H](C)[C@H]12 >> CB=N.CC1C=C1  173 ± 2  236 ± 2
CB1N[C@@H]2[C@@H](C)[C@H]12 >> C=BN[C@H]1C[C@@H]1C  79 ± 2  283 ± 2
CB1N[C@@H]2[C@@H](C)[C@H]12 >> C=CC1CNB1C  -43 ± 2  309 ± 2
CB1N[C@@H]2[C@@H](C)[C@H]12 >> CB1CC(C)C=N1  -84 ± 2  347 ± 3